Calculated reactions, lowest barriers found (gas phase, no zero-point energy; ±2 kJ/mol)

{
 "reactant": "[C]1OCNC2C=C12",
 "reactions_kj_mol": [
  {
   "product": "C#CC1=CNCO1",
   "barrier": 49,
   "reaction_energy": -283
  },
  {
   "product": "C1#COCNC=C1",
   "barrier": 53,
   "reaction_energy": -175,
   "type": "ring opening"
  }
 ]
}